Calculated barriers (electronic energies, gas phase; ±3 kJ/mol)

C#CCCOC(C)C=N
- C[C@H]1OCC=C=C[C@H]1N: Ea = 196 kJ/mol
- C#CCC=O.C/C=C/N: Ea = 218 kJ/mol
- C#CCCO.C=CC=N: Ea = 296 kJ/mol